Easiest reactions found, calculated (electronic energies, gas phase; products apart)

Reactions of C[C@@]1(F)OCO[C@H]1N

| product | barrier (kJ/mol) | reaction energy (kJ/mol) | kind |
|---|---|---|---|
| CC(F)(C=N)OCO | 221 ± 2 | +46 ± 2 |  |
| CC1=C(N)OCO1.F | 233 ± 2 | +98 ± 2 | loss of hydrogen fluoride |
| C=C1OCOC1N.F | 243 ± 2 | +89 ± 2 | loss of hydrogen fluoride |
| C[C@]1(N)OCO[C@@H]1F | 307 ± 2 | +7 ± 2 |  |
| C=C(F)C(N)OCO | 336 ± 2 | +100 ± 2 |  |

---

Reactions of O=C[C@@H]1C[C@H]1P

| product | barrier (kJ/mol) | reaction energy (kJ/mol) | kind |
|---|---|---|---|
| O/C=C/CC=P | 205 ± 2 | +21 ± 2 |  |
| PC1CC=CO1 | 210 ± 2 | -10 ± 2 | [1,3] shift of a group |
| O=CC1CCP1 | 263 ± 9 | -38 ± 2 |  |
| C=C(P)/C=C\O | 273 ± 2 | +8 ± 2 |  |
| CC(C=O)C=P | 305 ± 9 | -13 ± 2 |  |
| PC1CC1.[C-]#[O+] | 367 ± 2 | +19 ± 2 | loss of carbon monoxide |